Loss of formic acid, calculated barrier and reaction energy (gas phase, electronic energies; products apart; closed-shell steps only; machine-learned potential)

(barrier, reaction energy; kJ/mol)
CC(=O)C(Cl)C(O)O → C/C(O)=C\Cl.O=CO: 144 ± 2, 56 ± 2
N=C=C(Cl)/C(=C\SN)OC=O → N#CC(Cl)=C=CSN.O=CO: 137 ± 3, 9 ± 3
N=C1CNOC1O → N=C=CN.O=CO: 313 ± 2, -57 ± 2
OCOC(F)C=S → F/C=C/S.O=CO: 183 ± 2, -14 ± 2
CC(=O)C(Cl)C(O)O → C/C(O)=C/Cl.O=CO: 153 ± 2, 38 ± 2
CCOC(CC)OC=O → C/C=C\OCC.O=CO: 176 ± 2, 83 ± 2
C=C[C@](C)([SiH3])[C@H](C)OC=O → C=CC(C)([SiH3])C=C.O=CO: 208 ± 3, 75 ± 3
N=C=C(Cl)/C(=C\SN)OC=O → N=C=C(Cl)C#CSN.O=CO: 218 ± 3, 102 ± 3
OCOC(F)C=S → F/C=C\S.O=CO: 187 ± 2, -22 ± 2
C=CBN(C(C)=O)C(O)O → C=CBNC(C)=O.O=CO: 255 ± 3, -3 ± 3